[R]CC#N with phenol (addition): calculated barriers against R (electronic energies, gas phase; relative to separate molecules; closed-shell steps only; lowest routes found; machine-learned potential, ±4 kJ/mol)

R = carboxy: N#CCC(=O)O.Oc1ccccc1 → O=C(O)C/C=N/C1C=CC=CC1=O

R,barrier / kJ/mol,reaction energy / kJ/mol
hydroxymethyl,225,80
carbamoyl,231,84
methoxymethyl,234,91
H,232,94
carboxy,227,73
bromo,219,67